Computed reactant, transition state and product (gas phase, electronic energies; from a machine-learned potential, ±2 kJ/mol)

NP1[C@@H]2CS[C@@]21O → NPC1CSC1=O

13
reactant, positions in Å
N 0.495 1.339 1.462
P 1.025 -0.211 1.027
C 0.660 -0.350 -0.777
C -0.242 0.717 -1.374
S -1.693 0.147 -0.394
C -0.372 -1.009 0.123
O -0.598 -2.368 0.133
H 0.728 1.578 2.414
H -0.481 1.539 1.261
H 1.346 -0.917 -1.391
H -0.418 0.591 -2.438
H 0.041 1.744 -1.152
H -0.767 -2.642 1.038

13
transition state, 126 kJ/mol above the reactant
N 0.173 0.903 1.701
P 1.303 -0.245 1.054
C 0.519 -0.436 -0.698
C -0.012 0.770 -1.486
S -1.761 0.213 -1.184
C -0.800 -0.958 -0.425
O -1.129 -1.905 0.380
H 0.567 1.796 1.950
H -0.448 0.583 2.428
H 1.210 -1.112 -1.198
H 0.231 0.818 -2.543
H 0.142 1.717 -0.977
H -0.272 -1.986 0.931

13
product, -112 kJ/mol relative to the reactant
N 0.091 0.802 1.725
P 1.317 0.017 0.861
C 0.370 -0.461 -0.648
C -0.075 0.714 -1.542
S -1.840 0.243 -1.435
C -1.041 -0.964 -0.386
O -1.478 -1.826 0.315
H 0.407 1.498 2.378
H -0.683 0.267 2.088
H 0.952 -1.216 -1.182
H 0.305 0.687 -2.557
H 0.095 1.688 -1.092
H 1.303 -1.291 1.405

Bond lengths, start to saddle to product (Å; atoms in order): P2–C6 1.85, 2.67, 2.84; O7–H13 0.96, 1.02, 3.03; P2–H13 3.02, 2.35, 1.42


CC(=O)CC([O-])C(=O)CCC(=O)O → C=C([O-])CC(O)C(=O)CCC(=O)O ([1,5] hydrogen shift)

24
reactant, positions in Å
C 1.346 0.215 0.216
C 0.185 0.162 1.190
O 0.342 -0.227 2.334
C -1.146 0.658 0.609
O -0.984 1.495 -0.413
C 2.582 -0.474 0.783
C 3.725 -0.386 -0.174
O 4.151 -1.273 -0.873
O 4.270 0.857 -0.215
C -1.911 -0.699 0.257
C -3.276 -0.369 -0.259
C -3.313 0.173 -1.657
O -4.277 -0.462 0.436
H 1.020 -0.222 -0.728
H 1.523 1.266 -0.009
H -1.702 1.056 1.487
H 2.855 -0.000 1.725
H 2.381 -1.525 0.974
H 4.951 0.811 -0.895
H -1.994 -1.325 1.145
H -1.326 -1.198 -0.522
H -2.545 0.960 -1.680
H -3.012 -0.605 -2.361
H -4.308 0.536 -1.902

24
transition state, 35 kJ/mol above the reactant
C 1.241 0.159 0.110
C 0.176 0.164 1.190
O 0.443 -0.145 2.337
C -1.208 0.578 0.740
O -1.150 1.433 -0.331
C 2.518 -0.520 0.593
C 3.624 -0.380 -0.404
O 4.085 -1.254 -1.096
O 4.087 0.893 -0.479
C -1.975 -0.764 0.425
C -3.289 -0.361 -0.210
C -3.088 0.203 -1.523
O -4.320 -0.302 0.471
H 0.832 -0.313 -0.784
H 1.414 1.199 -0.167
H -1.708 1.009 1.621
H 2.824 -0.066 1.534
H 2.352 -1.580 0.764
H 4.759 0.881 -1.169
H -2.134 -1.319 1.348
H -1.373 -1.350 -0.275
H -2.123 1.052 -1.049
H -2.466 -0.400 -2.183
H -3.981 0.601 -1.996

24
product, 2 kJ/mol relative to the reactant
C 1.266 0.182 0.154
C 0.171 0.152 1.202
O 0.400 -0.200 2.343
C -1.209 0.541 0.739
O -1.092 1.458 -0.328
C 2.530 -0.508 0.653
C 3.648 -0.372 -0.331
O 4.122 -1.252 -1.007
O 4.104 0.901 -0.413
C -1.958 -0.729 0.300
C -3.315 -0.281 -0.265
C -3.340 -0.080 -1.640
O -4.208 -0.012 0.582
H 0.885 -0.274 -0.761
H 1.453 1.227 -0.094
H -1.752 0.976 1.583
H 2.829 -0.059 1.600
H 2.352 -1.566 0.819
H 4.788 0.887 -1.093
H -2.114 -1.367 1.169
H -1.363 -1.257 -0.450
H -1.859 1.272 -0.914
H -2.550 -0.481 -2.263
H -4.248 0.267 -2.116

Bond lengths, start to saddle to product (Å; atoms in order): C12–H22 1.10, 1.37, 2.13; O5–H22 2.08, 1.27, 0.98